Calculated relative energies of isomers, kcal/mol (gas phase, electronic energies; best shapes found; from a machine-learned potential)

isomer,energy
C/C(CO)=C(\C)C(=N)O,0.0
CC(C)=C(C)/C(O)=N/O,25.9 ± 0.6
C=C(C)/C(C)=C(/O)NO,43.3 ± 0.6

isomer,energy
CC1CNC(=O)OC1,0.0
O=C1CC(CO)CN1,4.0 ± 0.6
NCC1COC(=O)C1,7.4 ± 0.6
C=C(CN)CC(=O)O,13.3 ± 0.6
O[C@@]12C[C@@H](CN1)CO2,22.2 ± 0.6
NCC(C=O)CC=O,27.7 ± 0.6
NCC1C=C(O)OC1,31.7 ± 0.6
NCC(C=C=O)CO,40.4 ± 0.6

isomer,energy
O=C1O[C@@H](Cl)C[C@@H]1Br,0.0
O=C1OC[C@@H](Cl)[C@@H]1Br,1.7 ± 0.6
O=C1OC[C@H](Br)[C@H]1Cl,2.5 ± 0.6
C=C(Cl)C(Br)C(=O)O,10.7 ± 0.6
O=C(Cl)OC/C=C\Br,18.4 ± 0.6
OC1=C(Br)C(Cl)CO1,21.6 ± 0.6
O=C[C@@H](Cl)[C@H](Br)C=O,23.6 ± 0.6

isomer,energy
CCC(C=O)C=C=O,0.0
CCC(=C=C=O)CO,19.3 ± 0.3
CCC1=C=C(O)OC1,32.9 ± 0.3
CCC1=C(C=O)C1O,33.9 ± 0.3

isomer,energy
CS(=O)(=O)[C@@H]1C(=O)OC[C@H]1N,0.0
CS(=O)([O-])=C1C(=O)OCC1[NH3+],26.3 ± 0.8
CS(=O)(O)=C1C(=O)OCC1N,36.8 ± 0.8
CS(=O)(O)=CC(=O)OCC=N,54.2 ± 0.8
C=S1(=O)OC2(O)OCC(N)C21,62.4 ± 0.8

isomer,energy
CC1=COC(C)C1=O,0.0
Cc1coc(C)c1O,6.1 ± 0.3
C=C1OCC(C)=C1O,15.6 ± 0.3
C=C=C(O)/C(C)=C\O,40.2 ± 0.4
Cc1[c-][oH+]c(C)c1O,87.3 ± 0.3

isomer,energy
C=C(CC)/C(C)=N\N,0.0
CC/C(C)=C(\C)N=N,2.1 ± 0.6
CCC1(C)NN=C1C,4.9 ± 0.6

isomer,energy
C=C(S)N=C=C1C(=C)C1C,0.0
C=C([S-])[N+]#C[C@@H]1C(=C)[C@@H]1C,7.6 ± 0.7
C=C1C(C)=C1C1=NC1(C)S,13.7 ± 0.7
C=C([S-])[NH+]=C=C1C(=C)C1C,29.4 ± 0.7

isomer,energy
O=C1OCCC1O,0.0
C=CC(O)C(=O)O,7.0 ± 0.3
CCOC(=O)C=O,11.8 ± 0.3
O=CCC(O)C=O,19.5 ± 0.3
OC1=C(O)OCC1,28.0 ± 0.3
O[C@@]12OCC[C@@H]1O2,31.1 ± 0.3
O=C=C(O)CCO,39.5 ± 0.3

isomer,energy
C=C[C@@H]1COC(=O)[C@@H]1C#CC,0.0
C=CC(=C)C(C#CC)C(=O)O,5.0 ± 0.4
CC1=C=CC(=O)OC/C=C/C1,18.3 ± 0.4
C=C[C@@H]1CO[C@@H]2OC(C)=C=C21,55.9 ± 0.5